Calculated start, saddle point and product (gas phase, electronic energies; ±0.6 kcal/mol)

CC1=CCCON1 → C=CC(C)=N.C=O (retro-[4+2] cycloaddition)

Start (Å)
C 1.45 -0.45 -1.70
C 0.64 -0.17 -0.48
C -0.17 -1.04 0.12
C -1.06 -0.62 1.26
C -1.13 0.89 1.24
O 0.19 1.44 1.23
N 0.87 1.13 0.03
H 1.19 -1.43 -2.10
H 1.25 0.29 -2.48
H 2.51 -0.42 -1.48
H -0.22 -2.05 -0.25
H -2.06 -1.03 1.13
H -0.68 -0.96 2.22
H -1.59 1.31 2.14
H -1.68 1.25 0.37
H 0.63 1.85 -0.65

Saddle point (Å), 28 kcal/mol above the start
C 1.48 -0.45 -1.64
C 0.88 -0.32 -0.26
C -0.27 -1.04 0.10
C -0.97 -0.59 1.24
C -1.47 1.07 0.87
O -0.43 1.82 0.64
N 1.24 0.59 0.61
H 1.22 -1.40 -2.09
H 1.11 0.36 -2.28
H 2.57 -0.37 -1.59
H -0.74 -1.69 -0.62
H -1.88 -1.13 1.50
H -0.34 -0.34 2.09
H -1.99 1.27 1.81
H -2.15 0.92 0.02
H 1.89 1.27 0.21

Product (Å), -9 kcal/mol from the start
C 1.28 -0.58 -1.55
C 0.62 -0.50 -0.21
C -0.61 -1.32 -0.04
C -1.22 -1.50 1.13
C -0.80 2.42 0.86
O -0.57 3.05 -0.14
N 1.02 0.22 0.77
H 1.54 -1.61 -1.79
H 0.58 -0.24 -2.32
H 2.17 0.03 -1.59
H -0.99 -1.80 -0.94
H -2.11 -2.11 1.21
H -0.82 -1.04 2.02
H -0.30 2.66 1.82
H -1.51 1.58 0.88
H 1.86 0.72 0.50

Changing bonds at start, saddle and product (Å; atoms numbered as listed): C4–C5 1.51, 1.77, 3.96; O6–N7 1.41, 2.07, 3.37


C[BH-]1C2CS[S+]1C(=O)O2 → CC1BSSC1.O=C=O (loss of carbon dioxide)

Start (Å)
C -1.24 -1.09 -1.27
B -0.55 -0.79 0.13
C -0.30 0.75 0.56
C 0.40 1.52 -0.54
S 1.87 0.55 -1.06
S 1.43 -1.10 0.10
C 1.50 -0.18 1.73
O 2.28 -0.42 2.58
O 0.58 0.77 1.73
H -0.75 -0.60 -2.11
H -1.28 -2.16 -1.49
H -2.27 -0.73 -1.24
H -0.87 -1.47 1.08
H -1.20 1.27 0.88
H 0.77 2.49 -0.19
H -0.26 1.66 -1.40

Saddle point (Å), 28 kcal/mol above the start
C -1.26 -1.08 -1.29
B -0.42 -0.88 0.08
C -0.40 0.68 0.30
C 0.44 1.48 -0.61
S 1.86 0.49 -1.21
S 1.48 -1.21 -0.07
C 1.46 0.11 2.24
O 2.25 -0.44 2.87
O 0.63 0.90 1.90
H -0.79 -0.60 -2.16
H -1.32 -2.14 -1.50
H -2.29 -0.70 -1.21
H -0.82 -1.51 1.02
H -1.24 1.22 0.73
H 0.77 2.42 -0.16
H -0.21 1.72 -1.45

Product (Å), -34 kcal/mol from the start
C -1.70 -0.61 -1.46
B -0.43 -1.29 0.60
C -1.09 -0.07 -0.16
C -0.01 0.98 -0.43
S 1.54 0.18 -0.95
S 1.30 -1.48 0.29
C 3.00 1.15 2.00
O 4.03 0.63 1.84
O 1.98 1.67 2.18
H -0.92 -1.01 -2.11
H -2.41 -1.41 -1.25
H -2.22 0.18 -2.00
H -0.97 -2.09 1.28
H -1.87 0.40 0.44
H 0.20 1.58 0.46
H -0.30 1.64 -1.25

Changing bonds at start, saddle and product (Å; atoms numbered as listed): C1–B2 1.59, 1.63, 2.51; C3–O9 1.47, 1.91, 4.22; S6–C7 1.87, 2.66, 3.56; C1–C3 2.75, 2.53, 1.54


CC(N)S/C(O)=N\O → CC(N)O/N=C(/O)S

Start (Å)
C 1.40 0.56 1.35
C 1.20 -0.37 0.17
N 0.36 -1.47 0.53
S 0.64 0.60 -1.35
C -1.05 0.79 -0.92
O -1.33 1.76 -0.02
N -2.02 0.08 -1.37
O -1.70 -0.92 -2.27
H 2.04 1.39 1.07
H 1.84 0.01 2.17
H 0.44 0.97 1.67
H 2.16 -0.75 -0.18
H -0.54 -1.16 0.88
H 0.20 -2.10 -0.24
H -2.29 1.76 0.09
H -0.74 -0.86 -2.42

Saddle point (Å), 26 kcal/mol above the start
C -0.11 -0.56 1.47
C 0.57 -1.19 0.34
N 0.16 -2.29 -0.21
S 1.51 1.11 -1.69
C 0.25 1.93 -0.86
O 0.50 3.17 -0.36
N -0.95 1.49 -0.64
O -1.15 0.20 -1.20
H -0.48 0.41 1.10
H 0.62 -0.35 2.25
H -0.94 -1.15 1.85
H 1.46 -0.73 -0.08
H -0.73 -2.69 0.05
H 0.62 -2.65 -1.02
H -0.34 3.49 -0.02
H -0.39 0.11 -1.83

Product (Å), -4 kcal/mol from the start
C -1.41 -0.45 1.12
C 0.03 -0.79 0.84
N 0.23 -2.19 0.77
S 1.06 1.10 -2.95
C 0.83 1.78 -1.36
O 1.00 3.12 -1.36
N 0.55 1.19 -0.27
O 0.44 -0.20 -0.43
H -1.56 0.62 1.10
H -1.69 -0.84 2.10
H -2.05 -0.91 0.37
H 0.69 -0.36 1.60
H -0.37 -2.61 0.07
H 1.19 -2.42 0.54
H 0.88 3.41 -0.44
H 0.79 -0.14 -2.53

Bond lengths, start to saddle to product (Å; atoms in order): C2–S4 1.89, 3.21, 4.36; O8–H16 0.98, 0.99, 2.13; C2–O8 3.83, 2.70, 1.45; S4–H16 2.27, 2.15, 1.34